Calculated reaction energies (gas phase, no zero-point energy; reactants and products apart; closed-shell steps only)

# C/C=N\SC(C)[SiH3]
  C/C=N/[SiH3].CC=S   energy change 6.2 ± 0.5 kcal/mol
  CC([SiH3])=S.CC=N   energy change 16.5 ± 0.5 kcal/mol
  C=C[SiH3].CCN=S   energy change 45.1 ± 2.1 kcal/mol
  C/C=N\S[SiH2]CC   energy change -20.7 ± 0.5 kcal/mol
  C=CN=S.CC[SiH3]   energy change 40.8 ± 2.1 kcal/mol

* * *

# BrON1C=N1.O=c1ncc#c[nH]1
  O=c1ncc2ncn(OBr)c2[nH]1   energy change -152.1 ± 0.9 kcal/mol

* * *

# CC(CO)NC(C)(C)C
  C=CCO.CC(C)(C)N   energy change 20.9 ± 0.6 kcal/mol
  C=C(C)C.CC(N)CO   energy change 17.1 ± 0.6 kcal/mol
  C=C(C)NC(C)(C)C.O   energy change 8.2 ± 0.6 kcal/mol  (loss of water)
  C.CC(C)(C)/N=C/CO   energy change 12.4 ± 0.6 kcal/mol  (loss of methane)
  C=O.CCNC(C)(C)C   energy change 22.2 ± 0.6 kcal/mol  (loss of formaldehyde)